Easiest reactions found, calculated (gas phase, no zero-point energy; relative to separate molecules; products apart, ions in contact; closed-shell steps only)

CC(O)CCc1ccccc1
- C[C@@H]1CC[C@]2(C=CC=CC2)O1: ΔE +23.9 ± 0.5 kcal/mol, barrier 70.4 ± 0.5 kcal/mol
- C[C@@H]1CC[C@@H]2C=CC=C[C@H]2O1: ΔE +24.9 ± 0.5 kcal/mol, barrier 85.1 ± 0.5 kcal/mol
- CC=O.CCc1ccccc1: ΔE +14.4 ± 0.4 kcal/mol, barrier 90.1 ± 0.4 kcal/mol
- C.O=CCCc1ccccc1: ΔE +12.1 ± 0.4 kcal/mol, barrier 91.1 ± 0.5 kcal/mol
- C[C@@]1(O)CC[C@@H]2C=CC=C[C@H]21: ΔE +21.9 ± 0.5 kcal/mol, barrier 119.4 ± 0.6 kcal/mol


CC(CCl)C(C)(C)CN
- C=C(C)C(C)(C)CN.Cl: ΔE +16.3 ± 0.6 kcal/mol, barrier 54.2 ± 0.6 kcal/mol
- CC1C[NH2+]CC1(C)C.[Cl-]: ΔE -7.5 ± 0.6 kcal/mol, barrier 54.5 ± 0.6 kcal/mol
- C=N.CC(C)C(C)CCl: ΔE +20.9 ± 0.6 kcal/mol, barrier 103.0 ± 0.7 kcal/mol
- CC(C)=CN.CCCCl: ΔE +16.2 ± 0.6 kcal/mol, barrier 105.8 ± 0.6 kcal/mol
- CC[C@@](C)(N)[C@@H](C)CCl: ΔE -1.3 ± 0.6 kcal/mol, barrier 117.0 ± 0.6 kcal/mol


C=C(C)[C@@]1(C)C[C@H](C)N1
- C=C(C)C(=C)C.CC=N: ΔE +9.6 ± 0.7 kcal/mol, barrier 61.4 ± 2.1 kcal/mol


C=C=CC(=O)O.C=CC(=C)C
- C=C1CC(C)=CCC1C(=O)O: ΔE -54.9 ± 0.5 kcal/mol, barrier 19.2 ± 0.5 kcal/mol
- C=C1CC=C(C)CC1C(=O)O: ΔE -54.7 ± 0.5 kcal/mol, barrier 19.9 ± 0.5 kcal/mol
- C#C[C@@H](C(=O)O)[C@@H](C)C(=C)C: ΔE -17.4 ± 0.5 kcal/mol, barrier 34.9 ± 0.4 kcal/mol
- C=CC(C)(C)CC#CC(=O)O: ΔE -17.4 ± 0.5 kcal/mol, barrier 39.6 ± 0.4 kcal/mol